Retro-[2+2] cycloaddition, calculated (gas phase, electronic energies; products apart; closed-shell steps only; machine-learned potential)

barrier, reaction energy in kJ/mol
- C=COC1=COC1C → C#COC=C.CC=O: 274 ± 1, 86 ± 1
- C[C@]1(C=O)C[C@@](C)(S)O1 → C=C(C)C=O.CC(=O)S: 245 ± 3, -13 ± 3
- NC1=NOC1=O → N#CN.O=C=O: 92 ± 2, -256 ± 2
- C=C(C[SiH3])C/N=C1/CCO1 → C=C.C=C(C[SiH3])CN=C=O: 228 ± 3, -8 ± 3
- O=C1NN2CN12 → C1N=N1.N=C=O: 145 ± 2, -87 ± 2
- C/N=C1/[C@H](C)C[C@@H]1C → C=CC.CC=C=NC: 273 ± 3, 127 ± 2
- CCCC12SN1CN2C → C=NC.CCCC1=NS1: 152 ± 9, 61 ± 3
- C=C1OC(=O)[SiH2]1 → C=C=O.O=C=[SiH2]: 165 ± 2, 134 ± 2
- C/N=C(/O)C1CCS1 → C/N=C(/O)C=S.C=C: 259 ± 9, 127 ± 2
- C[C@]1(C=O)C[C@@](C)(S)O1 → C=C(C)S.CC(=O)C=O: 198 ± 3, 42 ± 3